Calculated reaction energies (gas phase, no zero-point energy; products apart; machine-learned potential, ±1.8 kJ/mol)

N=CCC(F)Br

| product | reaction energy (kJ/mol) | kind |
|---|---|---|
| Br.N=C/C=C/F | 73 | loss of hydrogen bromide |
| Br.N=C/C=C\F | 73 | loss of hydrogen bromide |
| F.N=C/C=C/Br | 50 | loss of hydrogen fluoride |
| N/C=C\C(F)Br | -2 | [1,3] hydrogen shift |
| F.N=C/C=C\Br | 47 | loss of hydrogen fluoride |
| C=CF.N=CBr | 98 |  |
| N=CC(F)CBr | 5 |  |
| C=CBr.N=CF | 79 |  |

* * *

CC/C=C/S

| product | reaction energy (kJ/mol) | kind |
|---|---|---|
| CCCC=S | -3 | [1,3] hydrogen shift |
| C/C=C/C=S.[H][H] | 119 | loss of hydrogen |
| SCC1CC1 | 30 |  |
| C#CCC.S | 135 | loss of hydrogen sulfide |